Calculated relative energies of isomers, kcal/mol (gas phase, no zero-point energy; best shapes found; machine-learned potential)

CCS/C(C)=N\C(C)O < C/C=N/C(C)OSCC < C=CN(O)C(C)SCC < CCS[C@H](C)N1O[C@@H]1C
0.0, 19.1 ± 0.6, 45.7 ± 0.6, 46.7 ± 0.6

---

NCC(O)(Cl)C#CC(=O)S < NCC(O)(Cl)C#CC(O)=S < NCC1(Cl)OC1=C=C(O)S
0.0, 3.0 ± 0.7, 35.9 ± 0.7

---

COCC(=O)COc1ccccc1 < COC/C(O)=C/Oc1ccccc1 < COCC(=O)[C@H]1O[C@]12C=CC=CC2
0.0, 5.9 ± 0.5, 34.2 ± 0.5

---

CC1=C(O)CC(C)O1 < C[C@H]1C[C@](C)(C=O)O1 < CC(=C=O)OC(C)C
0.0, 9.1 ± 0.3, 19.6 ± 0.3